Easiest reactions found, calculated (gas phase, electronic energies; relative to separate molecules; products apart, ions in contact; closed-shell steps only)

From C=C1CCC1O.C=C1OC(N)O1
* C=C1OC(NC[C@@H]2CC[C@H]2O)O1, barrier 289 ± 4 kJ/mol, ΔE = -79 ± 4 kJ/mol
* C=C1CC[C@@H]1OC[C@H]1O[C@H](N)O1, barrier 319 ± 4 kJ/mol, ΔE = -34 ± 4 kJ/mol

---

From CC(O)C1=C=NCCC1
* C=C.C=C(C#N)C(C)O, barrier 98 ± 3 kJ/mol, ΔE = -58 ± 3 kJ/mol
* CC(O)C1(C#N)CCC1, barrier 132 ± 9 kJ/mol, ΔE = -160 ± 3 kJ/mol
* C[C@@H]1O[C@]12C=NCCC2, barrier 162 ± 9 kJ/mol, ΔE = -113 ± 3 kJ/mol
* CC1OC2=C1CCCN2, barrier 242 ± 3 kJ/mol, ΔE = -79 ± 3 kJ/mol
* C1=CCCCN=1.CC=O, barrier 265 ± 3 kJ/mol, ΔE = +65 ± 3 kJ/mol
* C=CC1=C=NCCC1.O, barrier 269 ± 3 kJ/mol, ΔE = +42 ± 3 kJ/mol

---

From CN1OC1(C)O
* C/C(O)=[N+](\C)[O-], barrier 146 ± 2 kJ/mol, ΔE = -42 ± 2 kJ/mol
* CC(=O)N(C)O, barrier 175 ± 2 kJ/mol, ΔE = -86 ± 2 kJ/mol
* CN(C)C(=O)O, barrier 178 ± 9 kJ/mol, ΔE = -266 ± 2 kJ/mol
* CNOC(C)=O, barrier 199 ± 2 kJ/mol, ΔE = -85 ± 2 kJ/mol
* C=NC(C)(O)O, barrier 206 ± 2 kJ/mol, ΔE = -167 ± 2 kJ/mol
* C=C(O)N(C)O, barrier 245 ± 2 kJ/mol, ΔE = +14 ± 2 kJ/mol

---

From CNC(=O)NF.NCOC=C=S
* CN/C(=N\F)OC(=S)COCN, barrier 110 ± 4 kJ/mol, ΔE = -60 ± 4 kJ/mol
* CN/C(=N/F)OC(C=S)OCN, barrier 149 ± 4 kJ/mol, ΔE = -42 ± 4 kJ/mol

---

From CC(O)C=C=S.Clc1cc[nH]c1
* C[C@@H](O)C#CS[C@@H]1CC(Cl)=CN1, barrier 154 ± 4 kJ/mol, ΔE = +49 ± 4 kJ/mol
* C[C@@H](O)CC(=S)[C@@]1(Cl)C=CN=C1, barrier 171 ± 4 kJ/mol, ΔE = -30 ± 4 kJ/mol
* C[C@@H](O)[C@H](C=S)[C@@H]1C=NC=C1Cl, barrier 236 ± 4 kJ/mol, ΔE = -30 ± 4 kJ/mol

---

From C/[O+]=C\OCCO
* C1C[OH+]1.COC=O, barrier 139 ± 1 kJ/mol, ΔE = +134 ± 1 kJ/mol
* C=O.C=[O+]COC, barrier 367 ± 1 kJ/mol, ΔE = +166 ± 1 kJ/mol
* C[OH+][C]OCCO, barrier 384 ± 1 kJ/mol, ΔE = +236 ± 1 kJ/mol